Easiest reactions found, calculated (gas phase, electronic energies; products apart; machine-learned potential, ±0.6 kcal/mol)

{
  "reactant": "CS(=O)C(N)C(=O)NCB(O)O",
  "reactions_kcal_mol": [
    {
      "product": "C[S+](O)/C(N)=C(\\[O-])NCB(O)O",
      "reaction_energy": 23,
      "barrier": 50,
      "type": "[1,3] hydrogen shift"
    },
    {
      "product": "[CH2-][S+](O)C(N)C(=O)NCB(O)O",
      "reaction_energy": 28,
      "barrier": 52,
      "type": "[1,3] hydrogen shift"
    },
    {
      "product": "C[S+](O)/C(N)=C1/NC[B-](O)(O)O1",
      "reaction_energy": 21,
      "barrier": 56
    },
    {
      "product": "CS(=O)/C(N)=C(\\O)NCB(O)O",
      "reaction_energy": 23,
      "barrier": 63,
      "type": "[1,3] hydrogen shift"
    },
    {
      "product": "CS(=O)/C(N)=C(/[O-])[NH2+]CB(O)O",
      "reaction_energy": 25,
      "barrier": 70,
      "type": "[1,3] hydrogen shift"
    }
  ]
}

* * *

{
  "reactant": "NCNC(=O)C(N)CF",
  "reactions_kcal_mol": [
    {
      "product": "C=N.N=C(O)C(N)CF",
      "reaction_energy": 35,
      "barrier": 41
    },
    {
      "product": "NC(CF)/C([O-])=N/C[NH3+]",
      "reaction_energy": 43,
      "barrier": 50,
      "type": "[1,3] hydrogen shift"
    },
    {
      "product": "NC/N=C(\\O)C(N)CF",
      "reaction_energy": 14,
      "barrier": 50
    },
    {
      "product": "C=C(N)C(=O)NCN.F",
      "reaction_energy": 9,
      "barrier": 62,
      "type": "loss of hydrogen fluoride"
    },
    {
      "product": "NCN/C(O)=C(\\N)CF",
      "reaction_energy": 22,
      "barrier": 68,
      "type": "[1,3] hydrogen shift"
    },
    {
      "product": "NCN[C@]1(O)N[C@@H]1CF",
      "reaction_energy": 41,
      "barrier": 69
    },
    {
      "product": "NC(CF)C1(O)NCN1",
      "reaction_energy": 31,
      "barrier": 72
    },
    {
      "product": "F.N=CCC(=O)NCN",
      "reaction_energy": 12,
      "barrier": 73,
      "type": "loss of hydrogen fluoride"
    }
  ]
}